Calculated reactions and barriers (electronic energies, gas phase; closed-shell steps only; ±0.6 kcal/mol)

reactant: S=[C:1]=C=C=C1C[C@@H]2[CH2:2][C@H:3]12
product: S=[C:1]1C#CC2=[CH:3]C(C2)[CH2:2]1
bonds: broken C2-C3; formed C1-C2
barrier: 74.4 kcal/mol
reaction energy: 42.6 kcal/mol